Retro-[4+2] cycloaddition, calculated (gas phase, no zero-point energy; products apart; closed-shell steps only; ±3 kJ/mol)

(reaction energy, barrier; kJ/mol)
C[C@@H]1N=C[C@H](Cl)OC1=S | C/C=N/C=C/Cl.O=C=S | -34 | 178
CC1OC=CPN1N=S | C/C=N/N=S.O=CC=P | 182 | 185
ClC1=CSCCN1 | C=C.N=C(Cl)C=S | 157 | 215
CC1(Cl)C=NONC1 | C/C(Cl)=C/N=O.C=N | 69 | 198
Cn1c2c(sc1=S)OCSS2 | C=S.CN1C(=S)SC(=O)C1=S | 65 | 93
COCO[C@@H]1CC=NC[C@H]1C | C/C=C/OCOC.C=CN=C | 181 | 296
C1=COO[SiH2]C1 | C=CC=O.O=[SiH2] | -83 | 23
CC1N=CNCO1 | C/C=N/C=N.C=O | 129 | 164
CC1OCNC=C1CCl | C/C=C(/C=N)CCl.C=O | 104 | 165
CC1OCNC=C1CCl | C/C=C(\C=N)CCl.C=O | 116 | 185
C=C1CN2C=C(C)C1O2 | C=C=C.Cc1cnoc1 | 22 | 155
CC1=C=C(C)NC=N1 | C#N.CC#CC(C)=N | 37 | 182